Easiest reactions found, calculated (gas phase, no zero-point energy; products apart; closed-shell steps only; machine-learned potential, ±2 kJ/mol)

{
  "reactant": "C/C=N\\[C@@H]1C[C@@H]1CN",
  "reactions_kj_mol": [
    {
      "product": "C=C/N=C/C(C)CN",
      "barrier": 233,
      "reaction_energy": -41
    },
    {
      "product": "C/C=N\\C1CC1.C=N",
      "barrier": 439,
      "reaction_energy": 97
    }
  ]
}